Calculated reactions, lowest barriers found (electronic energies, gas phase; reactants and products apart; closed-shell steps only; machine-learned potential)

**CC(=C=O)O/C(F)=C(/C)F**

| product | barrier (kJ/mol) | reaction energy (kJ/mol) | kind |
|---|---|---|---|
| CC#COC(C)(F)C(=O)F | 132 ± 3 | -39 ± 3 | [3,3] sigmatropic shift |
| C=C=C=O.CC(F)C(=O)F | 160 ± 3 | -12 ± 3 |  |

**CC[C@@H]1C(F)=CO[C@@H](C)N1C**

| product | barrier (kJ/mol) | reaction energy (kJ/mol) | kind |
|---|---|---|---|
| C/C=N/C.CC/C=C(\F)C=O | 144 ± 3 | 75 ± 3 | retro-[4+2] cycloaddition |
| C=CO/C=C(/F)C(CC)NC | 311 ± 3 | 102 ± 3 |  |
| C/C=N\[C@H](CC)[C@@](C)(F)C=O | 319 ± 3 | -21 ± 3 |  |
| C=C(F)C(CC)N(C)C(C)=O | 323 ± 3 | -66 ± 3 |  |

**ON1CNCCC1=S**

| product | barrier (kJ/mol) | reaction energy (kJ/mol) | kind |
|---|---|---|---|
| O/N=C1/CCNCS1 | 155 ± 2 | 22 ± 2 | [1,3] shift of a group |
| ON1C[NH2+]CC=C1[S-] | 272 ± 2 | 188 ± 2 | hydrogen shift |
| O.S=C1CCNC=N1 | 328 ± 2 | -93 ± 2 | loss of water |
| C=NCC/C(S)=N\O | 348 ± 9 | 89 ± 2 |  |

**O=C1[C@@H]2C[C@]12F.S=CC1=CC1**

| product | barrier (kJ/mol) | reaction energy (kJ/mol) | kind |
|---|---|---|---|
| F[C@]12C[C@H]1[C@@H]2O[C@H]1C=C1C=S | 147 ± 3 | -14 ± 3 | addition |
| FC12CC1C21O[S+]2[CH-]C23CC31 | 151 ± 3 | 84 ± 3 |  |
| O[C@@]1([C@@H]2CC2=C=S)[C@@H]2C[C@@]21F | 151 ± 3 | -117 ± 3 | addition |
| F[C@]12C[C@H]1[C@@H]2OC1(C=S)C=C1 | 174 ± 3 | -11 ± 3 | addition |

**C=C(O/C=C/C)C(C)(C)N**

| product | barrier (kJ/mol) | reaction energy (kJ/mol) | kind |
|---|---|---|---|
| C#CC(C)(C)N.CCC=O | 257 ± 3 | 96 ± 3 |  |
| C#CC.CC(=O)C(C)(C)N | 257 ± 3 | 65 ± 3 |  |
| C=C(C)C(=C)O/C=C/C.N | 303 ± 3 | 61 ± 3 | loss of ammonia |
| C#CC.C=C(O)C(C)(C)N | 363 ± 3 | 104 ± 3 |  |
| C=C=C(C)C.CC(N)C=O | 427 ± 3 | 92 ± 3 |  |

**C=C(C)CC(C)C(=O)Br**

| product | barrier (kJ/mol) | reaction energy (kJ/mol) | kind |
|---|---|---|---|
| C=C1C[C@@H](C)[C@](O)(Br)C1 | 205 ± 3 | 2 ± 3 |  |
| C=C1C[C@@H](C)[C@@](O)(Br)C1 | 213 ± 3 | 1 ± 3 |  |
| C=C(C)CO/C(Br)=C\C | 219 ± 3 | 122 ± 3 | [3,3] sigmatropic shift |
| C=C(C)C.C=CC(=O)Br | 230 ± 3 | 106 ± 3 |  |
| CC1=C[C@@H](C)[C@@](O)(Br)C1 | 267 ± 3 | -6 ± 3 |  |
| CC1=C(Br)OC(C)(C)C1 | 273 ± 3 | 19 ± 3 |  |
| CC1=C(Br)OCC(C)C1 | 285 ± 3 | 30 ± 3 |  |
| C=C(C)C/C(C)=C(\O)Br | 332 ± 3 | 76 ± 3 | [1,3] hydrogen shift |